[1,5] hydrogen shift, calculated reaction energy and barrier (gas phase, electronic energies; closed-shell steps only; from a machine-learned potential, ±0.6 kcal/mol)

reaction energy, barrier in kcal/mol
- C=C(S)N(C)/C(C)=C/CBr → C=C([S-])/[N+](C)=C(/C)CCBr: 8.2, 20.3
- CC1=C(Cl)N=CCCC1O → CC1=C(O)CCCN=C1Cl: -7.9, 28.8
- C=NC(CC)=C(O)O → CC/C(=N/C)C(=O)O: -15.1, 30.4
- C/C(Cl)=C(/C)C=N → C=C(Cl)/C(C)=C\N: 3.4, 31.8
- C=NC1=C(F)CC=C1SC → C=NC1=C(SC)CC=C1F: -2.2, 33.0
- C=NC1=C(F)CC=C1SC → C=NC1=C(SC)C=CC1F: -0.4, 35.8
- C=CC(=C=N)CO → C/C=C(\C#N)CO: -26.5, 38.5
- C/C(Cl)=C(/C)C1=CC1 → C=C(Cl)C(C)=C1CC1: -11.1, 38.8
- CC1=C(C)[SiH](Cl)C=C1 → CC1=CC[Si](Cl)=C1C: 22.2, 46.0
- C=NC1(C)C(=C)C1=C=CC → C=NC1(C)C(C)=C1C#CC: -4.5, 50.1
- CNC(P)=C=C=O → CNC(=P)C#CO: 22.3, 56.0
- CCC(/C=C/O)N=O → CCC(/C=C\[O-])[NH+]=O: 17.4, 62.7
- CC(C)=C1C=CC=[S+]1 → C=C(C)C1=[S+]CC=C1: 7.8, 84.1
- CC/N=C1\C=COCC1 → C/C=N\C1=CCOCC1: 7.5, 86.2
- OCCCCc1ccccc1 → OCCCCC1=C=CC=CC1: 76.2, 110.2